Isomers by computed energy, kcal/mol (gas phase, electronic energies; best shapes found)

CC1=CB(O)N(C)CS1 < CC1=CB(N(C)O)CS1 < CC1=C[B-]2(CS1)O[NH+]2C < CC1C=[B-]([N+](C)=O)CS1 < CC1=[S+]CB(N(C)[O-])C1
0.0, 62.1 ± 0.6, 65.0 ± 0.6, 102.0 ± 2.1, 112.1 ± 2.1